Loss of hydrogen sulfide, calculated (electronic energies, gas phase; products apart; closed-shell steps only; ±0.6 kcal/mol)

barrier, reaction energy in kcal/mol
CCC(=O)/C(=N/CO)C(=S)S>>CCC(=O)C1=NCOC1=S.S  45.2  -1.2
C=CC(N)(S)CO>>C=CC(=N)CO.S  38.3  11.7
CO[C@@H](N)[C@@H](C)[C@@](C)(N)S>>COC(N)/C(C)=C(\C)N.S  74.1  17.3
CC[C@@]1(S)N[C@H]2C[C@@H]1[C@@]2(C)Cl>>CCC1=N[C@H]2C[C@@H]1[C@@]2(C)Cl.S  47.7  13.9
C=CC(C)(C)C(C)S>>C=CC(C)(C)C=C.S  65.6  21.8
CCC(Br)(CO)C(=O)S>>CCC1(Br)COC1=O.S  54.3  16.1
C=C(S)/C(C)=C(\S)C=O>>C=C=C(C)C(=S)C=O.S  48.2  31.6
NC(Cl)(NC=O)C(S)S>>NC(Cl)(C=S)NC=O.S  44.8  23.3
CN1CC(=O)C(N)(S)O1>>CN1CC(=O)C(=N)O1.S  44.3  15.6
CO[C@@H](N)[C@@H](C)[C@@](C)(N)S>>CO[C@@H](N)[C@@H](C)C(C)=N.S  34.1  11.7
C/C(=C/CS)NO>>C=C/C(C)=N/O.S  28.6  4.1
C=C(Cl)C(=C)C(O)S>>C=C(Cl)C(=C)C=O.S  43.6  6.5